Computed reactions, easiest found (gas phase, electronic energies; relative to separate molecules; products apart, ions in contact; closed-shell steps only; machine-learned potential)

reaction, barrier, reaction energy (kcal/mol)
C#COCSN.C=C=NCCC >> C#COCSN/C(C)=N\CCC  38.1 ± 0.8  -33.5 ± 0.8
C#COCSN.C=C=NCCC >> C#COC[S+]=N.C=C[N-]CCC  54.5 ± 2.2  36.2 ± 2.2
CC(CCC=O)(N=O)C(N)=O >> C/C(CCC=O)=N\O.N=C=O  39.4 ± 0.8  -1.9 ± 0.8
CC(CCC=O)(N=O)C(N)=O >> CC(CCC=O)(N=O)C(=N)O  45.1 ± 0.8  11.3 ± 0.8
CC(CCC=O)(N=O)C(N)=O >> CC(C/C=C\O)(N=O)C(N)=O  73.8 ± 0.8  6.6 ± 0.8
CC(CCC=O)(N=O)C(N)=O >> C[C@@H](C(N)=O)[C@H](CC=O)N=O  76.9 ± 2.2  1.0 ± 0.8
CC(CCC=O)(N=O)C(N)=O >> CC1(CCC=O)NC1=O.N=O  77.4 ± 0.8  58.0 ± 0.8
CC(CCC=O)(N=O)C(N)=O >> NC(=O)C(CCC=O)CN=O  79.9 ± 2.1  2.8 ± 0.8
C=C1C=NB[C@@]2(F)CN=N[C@H]12 >> C=C1C=NBC2(F)C=NN=C12.[H][H]  65.1 ± 0.8  30.1 ± 0.8
C=C1C=NB[C@@]2(F)CN=N[C@H]12 >> C=C1C=NB[C@@]2(F)C=[NH+][N-][C@H]12  66.5 ± 0.8  17.6 ± 0.8